Calculated reactions (electronic energies, gas phase; relative to separate molecules; from a machine-learned potential)

C([CH2:1]C1CO1)#[N:2].CN(C)[CH:4]=[CH2:3]>>CN(C)[CH2:4][CH2:3][N:2]=C=[CH:1]C1CO1
broken C1–H5; formed N2–C3, H5–C4
barrier 225 ± 3 kJ/mol, reaction energy 45 ± 3 kJ/mol

C1OC1C[C:1]#[N:2].C[N:4](C=[CH2:3])[CH3:5]>>C/[N:4]=C\[CH2:3]/[C:1](CC1CO1)=[N:2]\[CH3:5]
broken N4–C5; formed C1–C3, N2–C5
barrier 342 ± 9 kJ/mol, reaction energy -26 ± 3 kJ/mol